Calculated reactions (electronic energies, gas phase; closed-shell steps only)

Start: C1SN2COC1C2

| product | barrier (kcal/mol) | kind |
|---|---|---|
| OCN1CC=CS1 | 69.9 ± 0.5 |  |
| OCN1C=CCS1 | 84.9 ± 2.1 |  |
| O=CN1CCCS1 | 85.7 ± 2.1 |  |
| CC1=[O+]CN([S-])C1 | 87.2 ± 0.5 |  |
| C1CN2COC1S2 | 88.4 ± 0.5 |  |

Start: CCC([SiH3])CBr

| product | barrier (kcal/mol) | kind |
|---|---|---|
| C=CCC.[SiH3]Br | 43.8 ± 0.5 |  |
| CCC(Br)C[SiH3] | 51.3 ± 0.5 |  |
| Br.C=C([SiH3])CC | 54.7 ± 0.5 | loss of hydrogen bromide |
| Br.[SiH3]C1CCC1 | 80.8 ± 0.4 | loss of hydrogen bromide |
| BrCC1CC[SiH2]1.[H][H] | 84.4 ± 0.4 | loss of hydrogen |
| C/C=C/[SiH3].CBr | 88.9 ± 2.1 | loss of bromomethane |

Start: CN1CCN(C)C1S

| product | barrier (kcal/mol) | kind |
|---|---|---|
| CN1CC[NH+](C)C1[S-] | 22.9 ± 0.6 | [1,3] hydrogen shift |
| CN1C=NCC1.CS | 77.6 ± 0.7 | loss of methanethiol |
| CNCCN(C)C=S | 79.7 ± 0.6 |  |

Start: C=C=C(N)CC(=C)N

| product | barrier (kcal/mol) | kind |
|---|---|---|
| C=CC1(N)CC(=N)C1 | 39.6 ± 0.6 |  |
| C=CC(=N)CC(C)=N | 46.5 ± 0.6 |  |
| C=C1C(=N)CC1(C)N | 51.6 ± 0.6 |  |
| N=C1CCC=C(N)C1 | 68.3 ± 0.6 |  |

Start: C=C1C(=O)[C@H](C)[C@@H]1O

| product | barrier (kcal/mol) | kind |
|---|---|---|
| C=C(C=O)/C(O)=C/C | 39.8 ± 0.3 |  |
| C=C=C(O)C(C)C=O | 47.4 ± 0.3 |  |
| C=CC(=O)C(C)C=O | 79.0 ± 0.3 |  |

Start: CO/C(O)=C/CC(C)S

| product | barrier (kcal/mol) | kind |
|---|---|---|
| CC(S)CC=C=O.CO | 46.9 ± 0.6 | loss of methanol |
| COC(=O)CCC(C)S | 52.4 ± 0.6 | [1,3] hydrogen shift |
| C=CC(O)OC.CC=S | 52.5 ± 0.6 |  |
| COC(=O)/C=C\C(C)S.[H][H] | 56.7 ± 0.6 | loss of hydrogen |
| C=CC(=O)OC.CCS | 61.9 ± 0.6 |  |
| C=CC(O)OC.C=CS | 68.5 ± 0.6 |  |
| C=CC/C=C(\O)OC.S | 74.5 ± 0.6 | loss of hydrogen sulfide |

Start: CC1=CCC(CF)=C(C)C1

| product | barrier (kcal/mol) | kind |
|---|---|---|
| C[C@]12CC/C(=C\F)[C@@]1(C)C2 | 79.1 ± 0.7 |  |

Start: C=C(C)CCC(S)OC

| product | barrier (kcal/mol) | kind |
|---|---|---|
| C=C(C)CCC=S.CO | 40.3 ± 0.6 | loss of methanol |
| C=C(C)C/C=C/OC.S | 60.0 ± 0.6 | loss of hydrogen sulfide |
| CO[C@H]1CC[C@@H](C)CS1 | 63.0 ± 2.1 |  |
| CO[C@H]1CC[C@H](C)CS1 | 63.7 ± 2.1 |  |
| C=C(C)CC/C=[O+]/C.[SH-] | 70.7 ± 2.1 | dissociation |
| C=C(C)CCC=O.CS | 82.2 ± 0.6 | loss of methanethiol |